CC#C/C=C/C(=O)OC with 10 partners: lowest computed barriers found (gas phase, electronic energies; relative to separate molecules; closed-shell steps only; machine-learned potential)

acetic acid: COC(=O)/C=C/C=C(\C)OC(C)=O, barrier 32.9 ± 0.6 kcal/mol, ΔE -26.8 ± 0.5 kcal/mol
phosphine: CC=C=CC(P)C(=O)OC, barrier 40.3 ± 2.1 kcal/mol, ΔE -18.8 ± 0.7 kcal/mol
phosphaethene: COC(=O)C1C=C=C(C)PC1, barrier 11.3 ± 0.8 kcal/mol, ΔE -24.1 ± 0.8 kcal/mol
pyridine: CC=C=CC(C(=O)OC)c1ccncc1, barrier 60.9 ± 1.1 kcal/mol, ΔE -18.4 ± 1.1 kcal/mol
boron trifluoride: COC(=O)C(F)C=C=C(C)B(F)F, barrier 56.3 ± 0.9 kcal/mol, ΔE 24.0 ± 0.9 kcal/mol
hydrogen bromide: CC#C/C=C/C(O)(Br)OC, barrier 16.0 ± 0.7 kcal/mol, ΔE 7.3 ± 0.7 kcal/mol
2-methoxybutadiene: C=C(OC)[C@@H]1C[C@H](C#CC)C=C(OC)O1, barrier 34.3 ± 0.7 kcal/mol, ΔE -4.9 ± 0.6 kcal/mol
water: C/C=C(O)\C=C\C(=O)OC, barrier 55.5 ± 0.4 kcal/mol, ΔE -26.1 ± 0.4 kcal/mol
hydrogen cyanide: COC(=O)C1C=C=C(C)C=N1, barrier 34.0 ± 0.8 kcal/mol, ΔE 7.7 ± 0.8 kcal/mol
methanethiol: CC#C/C=C/C(O)(OC)SC, barrier 40.0 ± 0.8 kcal/mol, ΔE 5.3 ± 0.8 kcal/mol